Loss of ammonia, calculated reaction energy (electronic energies, gas phase; products apart; closed-shell steps only; ±0.03 eV)

reaction energy in eV
C=C(C)OC(N)(O)CC>>C=C(C)OC(=O)CC.N  -0.12
CNP(N)CC(C)(O)[SiH2]C>>CN/P=C/C(C)(O)[SiH2]C.N  1.27
CCCC(CC)C(N)N>>CCCC(C=N)CC.N  0.49
CC(C)(CCl)CCN>>C=CC(C)(C)CCl.N  0.60
CCC1=COCC1(C)N>>CCc1cocc1C.N  -0.09
CC1(N)CCCN1>>CC1=NCCC1.N  0.25